Calculated start, saddle point and product (gas phase, no zero-point energy; ±0.7 kcal/mol)

N[SiH](N)C1(OO)CCOC1 → N[SiH](N)O.O=C1CCOC1

22
reactant, positions in Å
N 0.8 2.6 0.3
Si 0.8 1.2 -0.8
N 2.3 0.5 -1.3
C -0.1 -0.2 0.1
O 0.8 -1.0 0.9
O 1.4 -0.1 1.8
C -0.7 -1.3 -0.9
C -1.7 -2.0 -0.0
O -2.2 -1.1 0.9
C -1.4 0.1 0.8
H 0.7 3.5 -0.1
H 1.2 2.5 1.2
H 0.1 1.7 -2.0
H 3.0 1.0 -1.8
H 2.7 -0.2 -0.6
H 1.0 -0.3 2.6
H 0.1 -2.0 -1.3
H -1.2 -0.8 -1.7
H -1.2 -2.9 0.5
H -2.6 -2.4 -0.6
H -1.2 0.5 1.8
H -1.9 0.9 0.3

22
transition state, 19.6 kcal/mol above the reactant
N 0.8 2.4 0.7
Si 0.9 1.1 -0.3
N 2.2 0.5 -1.3
C -0.2 -0.5 0.3
O 0.6 -0.9 1.2
O 2.0 0.2 1.2
C -0.5 -1.4 -0.8
C -1.9 -2.0 -0.3
O -2.5 -0.8 0.2
C -1.6 0.0 0.8
H 0.4 3.3 0.3
H 1.5 2.7 1.5
H -0.0 1.5 -1.4
H 2.2 0.7 -2.3
H 3.0 0.1 -1.0
H 1.8 0.6 2.0
H 0.2 -2.2 -0.9
H -0.7 -0.9 -1.8
H -1.7 -2.7 0.5
H -2.5 -2.4 -1.1
H -1.6 -0.1 1.9
H -1.8 1.0 0.6

22
product, -95.0 kcal/mol relative to the reactant
N 2.3 3.0 -0.0
Si 1.9 1.5 -0.6
N 3.1 1.1 -1.8
C -1.2 -0.7 1.2
O -0.4 -0.1 1.9
O 2.0 0.2 0.4
C -0.9 -1.3 -0.2
C -2.1 -2.2 -0.4
O -3.2 -1.5 0.3
C -2.7 -0.9 1.5
H 1.5 3.6 0.3
H 3.2 3.3 0.3
H 0.5 1.6 -1.0
H 3.4 1.7 -2.5
H 3.3 0.1 -2.0
H 1.3 0.1 1.1
H 0.1 -1.8 -0.2
H -0.9 -0.5 -0.9
H -2.0 -3.2 0.1
H -2.4 -2.3 -1.4
H -2.7 -1.6 2.3
H -3.2 -0.0 1.7

Changing bonds at start, saddle and product (Å; atoms numbered as listed): Si2-C4 1.89, 2.02, 4.16; O5-O6 1.45, 1.79, 2.85; Si2-O6 2.95, 2.03, 1.63